Isomers by computed energy, eV (gas phase, no zero-point energy; best shapes found)

C=NCNC(C)(N)N  0.00
CN1CNC(C)(N)N1  0.37 ± 0.02
CC(=N)NCN(C)N  0.53 ± 0.02
CC(=N)NN(C)CN  0.58 ± 0.03
C=C(N)NN(C)CN  0.82 ± 0.02
C=C(N)NCN(C)N  0.94 ± 0.02
CN1[CH-]NC(C)(N)[NH2+]1  3.39 ± 0.02

---

CCCC(Br)(NC)OC  0.00
CCCC([O-])(Br)[NH+](C)C  0.24 ± 0.03
CC[C@@H](Br)[C@@H](NC)OC  0.34 ± 0.03

---

C=C(C)C(=O)C(=O)O  0.00
CC1=C(O)OCC1=O  0.06 ± 0.02
CC(C=C=O)C(=O)O  0.12 ± 0.01
CC1(C(=O)O)CC1=O  0.83 ± 0.01

---

CC1SC(=O)CN1C  0.00
CC(=S)N(C)CC=O  0.48 ± 0.02
CC1SC(O)=CN1C  0.95 ± 0.02
CC(S)N(C)C=C=O  1.49 ± 0.02